Loss of carbon monoxide, calculated (gas phase, electronic energies; products apart; closed-shell steps only; from a machine-learned potential)

(reaction energy, barrier; kcal/mol)
C[SiH2]C(=O)SC[C@H]1O[C@@H]1N → C[SiH2]SC[C@H]1O[C@@H]1N.[C-]#[O+]: -7.4 ± 0.7, 35.8 ± 0.7
CC(O)OC(=C=O)CO → C[C@H](O)O[C@H]1CO1.[C-]#[O+]: +1.5 ± 0.4, 66.2 ± 0.4
CC1[BH2-][N+](C)(C=O)C1C → BN(C)C(C)CC.[C-]#[O+]: -19.0 ± 0.6, 67.1 ± 0.7
O=CC#CC1CC1 → C#CC1CC1.[C-]#[O+]: +0.8 ± 0.3, 82.0 ± 0.3
CCC(Cl)(C(=O)SC)C(C)C → CCC(Cl)(SC)C(C)C.[C-]#[O+]: +12.4 ± 0.8, 85.3 ± 2.1
CCC(C)(S)C=O → CCC(C)S.[C-]#[O+]: +1.8 ± 0.5, 86.6 ± 0.5